Computed reactions, easiest found (gas phase, electronic energies; products apart; ±3 kJ/mol)

reaction, barrier, reaction energy (kJ/mol)
CC1=C(Cl)OC(C)OC1 -> C=C(C)C(=O)Cl.CC=O | 127 | 21
CC1=C(Cl)OC(C)OC1 -> C=CO/C(Cl)=C(/C)CO | 321 | 95